Calculated relative energies of isomers, kcal/mol (gas phase, no zero-point energy; best shapes found; ±0.6 kcal/mol)

isomer,energy
CC1=CCCOC(=O)S1,0.0
CC1C=CCOC(=O)S1,4.7
C[C@]12C[C@@H]1COC(=O)S2,32.4
C=CCOC(=O)S[C]C,64.5